Calculated reactions, lowest barriers found (gas phase, no zero-point energy; relative to separate molecules)

reactant: C=CC(=C)C.S=C=S
product: CC1=CCSC(=S)C1
barrier: 126 ± 2 kJ/mol
reaction energy: -60 ± 2 kJ/mol

reactant: C=CC(=C)C.S=C=S
product: CC1=CCC(=S)SC1
barrier: 133 ± 2 kJ/mol
reaction energy: -59 ± 2 kJ/mol

reactant: C=CC(=C)C.S=C=S
product: C=CC(=C)CC(=S)S
barrier: 150 ± 2 kJ/mol
reaction energy: 21 ± 2 kJ/mol

reactant: C=CC(=C)C.S=C=S
product: C=CC1(C)CC(=S)S1
barrier: 170 ± 9 kJ/mol
reaction energy: -2 ± 2 kJ/mol

reactant: C=CC(=C)C.S=C=S
product: C=CC(=C)CSC=S
barrier: 196 ± 2 kJ/mol
reaction energy: 41 ± 2 kJ/mol